[R]c1ccccc1 with hydroxyborane (addition): calculated barriers against R (gas phase, no zero-point energy; relative to separate molecules; lowest routes found; ±0.7 kcal/mol)

R = dimethylphosphino: BO.CP(C)c1ccccc1 → CP(C)C1(BO)C=CC=CC1

R,barrier / kcal/mol,reaction energy / kcal/mol
dihydroxyboryl,34.2,0.6
cyano,38.4,2.8
mercapto,39.9,0.2
fluoro,41.7,1.9
dimethylphosphino,42.5,1.1